Calculated start, saddle point and product (gas phase, electronic energies; machine-learned potential, ±1.8 kJ/mol)

COC1=C=CCSC1Br → COC1=CSCC=C1Br ([1,3] shift of a group)

Start (Å)
C 0.2 2.3 1.0
O 1.1 1.1 1.0
C 0.6 0.3 0.0
C -0.3 0.4 -0.9
C -1.1 -0.5 -1.4
C -1.4 -1.7 -0.4
S 0.2 -2.5 0.0
C 1.4 -1.0 0.0
Br 2.7 -1.2 -1.4
H 0.7 3.0 1.8
H 0.2 2.8 0.1
H -0.8 2.0 1.4
H -1.5 -0.6 -2.4
H -1.9 -1.4 0.5
H -2.0 -2.5 -0.9
H 2.0 -1.1 0.9

Saddle point (Å), 164 kJ/mol above the start
C 0.5 2.4 0.8
O 1.0 1.1 1.2
C 0.4 0.1 0.4
C -0.5 0.3 -0.6
C -1.1 -0.7 -1.2
C -1.5 -1.8 -0.4
S 0.1 -2.6 0.2
C 1.0 -1.2 0.6
Br 2.1 -0.2 -2.1
H 1.1 3.1 1.4
H 0.7 2.6 -0.2
H -0.5 2.5 1.0
H -1.2 -0.8 -2.3
H -2.0 -1.6 0.5
H -2.0 -2.6 -0.9
H 1.9 -1.3 1.1

Product (Å), -138 kJ/mol from the start
C 0.6 2.1 1.1
O 1.5 1.0 0.7
C 0.7 -0.0 0.2
C 0.2 0.0 -1.1
C -0.7 -0.8 -1.6
C -1.4 -1.8 -0.6
S -0.1 -2.6 0.4
C 0.7 -1.2 0.9
Br 1.0 1.3 -2.3
H 1.3 2.9 1.4
H 0.1 2.5 0.2
H -0.1 1.9 1.9
H -1.0 -0.8 -2.6
H -2.1 -1.2 0.1
H -1.9 -2.5 -1.1
H 1.2 -1.3 1.9

Changing bonds at start, saddle and product (Å; atoms numbered as listed): C8–Br9 1.96, 3.05, 4.08; C4–Br9 3.44, 2.97, 1.89


CNN(C)CN → N.[CH2-]/[N+](C)=N/C (loss of ammonia)

Start (Å)
C -2.0 0.4 1.0
N -0.9 -0.4 0.5
N 0.2 0.4 0.3
C 0.2 1.2 -0.9
C 1.4 -0.5 0.4
N 1.4 -1.5 -0.7
H -1.8 0.7 2.0
H -2.3 1.3 0.4
H -2.9 -0.2 1.1
H -1.2 -0.8 -0.4
H -0.7 1.8 -0.9
H 1.1 1.8 -1.0
H 0.1 0.5 -1.8
H 1.4 -0.9 1.4
H 2.3 0.2 0.2
H 2.3 -1.7 -1.0
H 1.0 -2.4 -0.3

Saddle point (Å), 233 kJ/mol above the start
C -2.1 0.5 0.7
N -0.9 -0.3 0.4
N 0.3 0.5 0.4
C 0.4 1.4 -0.7
C 1.3 -0.4 0.6
N 0.9 -1.8 -0.5
H -2.0 1.0 1.7
H -2.3 1.3 0.0
H -2.9 -0.2 0.7
H -0.1 -1.5 -0.4
H -0.4 2.1 -0.7
H 1.3 1.9 -0.7
H 0.3 0.9 -1.7
H 1.2 -0.9 1.5
H 2.3 -0.0 0.3
H 1.2 -1.7 -1.5
H 1.2 -2.7 -0.1

Product (Å), 109 kJ/mol from the start
C -1.8 0.4 0.0
N -0.7 -0.2 0.6
N 0.4 0.6 0.5
C 0.4 1.9 -0.1
C 1.6 0.1 1.0
N 0.5 -2.7 -0.9
H -2.2 1.3 0.6
H -1.8 0.7 -1.0
H -2.6 -0.3 0.1
H 0.0 -2.0 -0.3
H -0.3 2.5 0.5
H 1.4 2.3 0.0
H 0.1 1.8 -1.1
H 1.6 -0.9 1.4
H 2.4 0.8 0.9
H -0.0 -2.8 -1.7
H 0.5 -3.6 -0.4

Bond lengths, start to saddle to product (Å; atoms in order): N2–H10 1.02, 1.65, 2.16; C5–N6 1.46, 1.84, 3.58; N6–H10 2.67, 1.08, 1.02


CCOC(O)(O)C(=O)O → CCOC(=O)C(=O)O.O (loss of water)

Start (Å)
C 0.9 2.5 0.0
C 1.0 1.0 -0.4
O -0.1 0.4 0.2
C -0.2 -1.0 -0.1
O -0.4 -1.2 -1.5
O 0.9 -1.7 0.3
C -1.5 -1.4 0.6
O -2.5 -1.8 -0.0
O -1.4 -1.4 1.9
H 1.0 2.6 1.1
H 1.8 3.0 -0.4
H -0.0 2.9 -0.3
H 0.9 0.9 -1.5
H 1.9 0.6 -0.1
H -1.3 -1.4 -1.6
H 1.1 -2.3 -0.3
H -2.3 -1.7 2.3

Saddle point (Å), 169 kJ/mol above the start
C 1.1 2.4 0.2
C 1.1 1.0 -0.3
O -0.1 0.4 0.1
C -0.2 -0.9 -0.0
O -0.5 -1.3 -1.6
O 0.8 -1.7 0.1
C -1.5 -1.4 0.6
O -2.4 -2.0 0.1
O -1.6 -1.0 1.9
H 1.1 2.5 1.2
H 2.0 2.9 -0.2
H 0.3 3.0 -0.3
H 1.2 0.9 -1.4
H 1.9 0.4 0.1
H -1.3 -1.8 -1.6
H 0.4 -1.9 -1.1
H -2.4 -1.4 2.3

Product (Å), -16 kJ/mol from the start
C 1.2 2.4 0.1
C 1.3 0.9 0.0
O 0.0 0.4 0.5
C -0.1 -0.9 0.5
O -0.7 -1.2 -2.4
O 0.8 -1.7 0.2
C -1.5 -1.4 0.8
O -2.2 -2.0 0.1
O -1.8 -1.1 2.1
H 1.0 2.7 1.2
H 2.1 2.9 -0.2
H 0.3 2.8 -0.5
H 1.4 0.6 -1.0
H 2.1 0.5 0.6
H -1.4 -1.6 -1.9
H 0.0 -1.8 -2.3
H -2.7 -1.4 2.3

Bond lengths, start to saddle to product (Å; atoms in order): C4–O5 1.39, 1.66, 3.02; O6–H16 0.96, 1.29, 2.64; O5–H16 2.16, 1.18, 0.96